Easiest reactions found, calculated (electronic energies, gas phase; products apart; ±0.02 eV)

reaction, barrier, reaction energy (eV)
B[C@@H]1[Si@H](C)[C@@]1(Br)SC >> BBr.CSC1=C[SiH]1C  0.62  +0.46
B[C@@H]1[Si@H](C)[C@@]1(Br)SC >> B/C=C(/SC)[SiH](C)Br  1.23  -1.79
B[C@@H]1[Si@H](C)[C@@]1(Br)SC >> BC(C(=S)Br)[SiH](C)C  2.77  -0.84